Loss of hydrogen: 6 computed examples (gas phase, no zero-point energy; products apart; closed-shell steps only; machine-learned potential)

(reaction energy, barrier; kJ/mol)
CC(C)(CO)NF>>CC(C)(C=O)NF.[H][H]  113 ± 2  388 ± 2
CN(C)CB(S)/C=N/N>>CN(C)C[B-](S)=C=[N+]=N.[H][H]  178 ± 3  293 ± 3
C=C/C=C(\C)C(C)C=N>>C/C(C=N)=C1\C=CCC1.[H][H]  52 ± 3  422 ± 9
OCC(O)C1OCCO1>>O=C(CO)C1OCCO1.[H][H]  117 ± 2  394 ± 2
CCC(C)(S)[SiH2]CS>>C/C=C(\C)S[SiH2]CS.[H][H]  70 ± 2  296 ± 2
OC1=C(S)CN1>>O=C1NCC1=S.[H][H]  41 ± 2  227 ± 2